Lowest calculated barriers found (electronic energies, gas phase; products in contact; from a machine-learned potential, ±4 kJ/mol)

From N=C([O-])Cc1ccc(C(F)(F)F)cc1

| product | reaction energy (kJ/mol) | barrier (kJ/mol) | kind |
|---|---|---|---|
| NC(=O)Cc1[c-]cc(C(F)(F)F)cc1 | 87 | 91 | [1,5] hydrogen shift |
| O=C1CC2(C=C[C-](C(F)(F)F)C=C2)N1 | 109 | 113 | ring closure (ring of 4) |
| O=C1CC2=C[CH-]C(C(F)(F)F)=CC2N1 | 102 | 118 | ring closure (ring of 5) |
| N=C=O.[CH2-]c1ccc(C(F)(F)F)cc1 | 79 | 140 | dissociation |
| N/C([O-])=C/c1ccc(C(F)(F)F)cc1 | -22 | 175 | [1,3] hydrogen shift |
| N/C([O-])=C\c1ccc(C(F)(F)F)cc1 | -13 | 175 | [1,3] hydrogen shift |
| O=C1CC2=CC(N1)C(C(F)(F)F)=C[CH-]2 | 245 | 257 | ring closure (ring of 6) |
| O=C1C[C-]2C=CC(C(F)(F)F)(C=C2)N1 | 264 | 292 | ring closure (ring of 7) |